Calculated relative energies of isomers, kJ/mol (electronic energies, gas phase; best shapes found; machine-learned potential, ±2 kJ/mol)

C[C@@]12CC[C@@](F)(C=N1)N2  0
CC/C(C)=N\[C]C(=N)F  170
CC/C(C)=[NH+]\[C-](F)C#N  171
CCC1(C)N=C=C(F)N1  238

[C-]#[N+]C(C)/C=N/N  0
CC1N=C/C1=N\N  27
C/C=N/C=C=NN  53
CC1NC=C1N=N  62
CC1=NC=C1NN  176